[R]CCBr with borohydride (loss of bromide): calculated barriers for 13 substituents R (gas phase, no zero-point energy; relative to the pair in contact; products in contact; lowest routes found; from a machine-learned potential)

R = methylsulfonyl: CS(=O)(=O)CCBr.[BH4-] → B.CCS(C)(=O)=O.[Br-]

barrier, reaction energy (kJ/mol)
- H  61 ± 2  -69 ± 2
- methoxymethyl  61 ± 3  -70 ± 3
- benzyl  61 ± 4  -77 ± 4
- 4-fluorophenyl  62 ± 4  -76 ± 4
- methylsulfonyl  63 ± 3  -103 ± 3
- methoxycarbonyl  65 ± 3  -71 ± 3
- acetyl  66 ± 2  -82 ± 3
- 4-pyridyl  66 ± 3  -73 ± 3
- acetoxy  66 ± 3  -76 ± 3
- propynyl  67 ± 2  -83 ± 3
- bromo  72 ± 2  -73 ± 2
- cyanomethyl  73 ± 2  -53 ± 3
- hydroxy  74 ± 2  -35 ± 2